Easiest reactions found, calculated (gas phase, no zero-point energy; reactants and products apart; closed-shell steps only)

# O=C(/C=C/C1CO1)OCc1ccc(Cl)cc1
- CC(=O)/C=C/C(=O)OCc1ccc(Cl)cc1: barrier 65.6 ± 2.3 kcal/mol, ΔE = -27.8 ± 1.1 kcal/mol
- O=C(C=C=CCO)OCc1ccc(Cl)cc1: barrier 74.2 ± 1.1 kcal/mol, ΔE = 1.9 ± 1.1 kcal/mol

* * *

# CCC1(S)CO1.CC[C@H]1[C@H]2S[C@@H]12
- CCC1C2C1[S+]2CC([O-])(S)CC: barrier 48.9 ± 0.8 kcal/mol, ΔE = 16.5 ± 0.8 kcal/mol

* * *

# CCC(C)(O)C[SiH2]O
- C=C(C)CC.O[SiH2]O: barrier 34.2 ± 0.6 kcal/mol, ΔE = -10.2 ± 0.6 kcal/mol
- C=C(CC)C[SiH2]O.O: barrier 69.2 ± 0.6 kcal/mol, ΔE = 15.4 ± 0.6 kcal/mol

* * *

# O=C(/C=C/O)OCBr
- O=CCC(=O)OCBr: barrier 59.8 ± 0.6 kcal/mol, ΔE = -0.9 ± 0.6 kcal/mol
- O=C=CCO.O=CBr: barrier 63.4 ± 0.6 kcal/mol, ΔE = 30.2 ± 0.6 kcal/mol
- O=CBr.O[C]/C=C/O: barrier 90.9 ± 0.6 kcal/mol, ΔE = 68.3 ± 0.6 kcal/mol

* * *

# NC(F)(F)NCNS
- C=[NH+][S-].NC(N)(F)F: barrier 34.6 ± 0.6 kcal/mol, ΔE = 19.0 ± 0.6 kcal/mol
- F.N/C(F)=N/CNS: barrier 41.0 ± 0.6 kcal/mol, ΔE = 13.6 ± 0.6 kcal/mol
- C=NC(N)(F)F.NS: barrier 54.8 ± 0.6 kcal/mol, ΔE = 21.0 ± 0.6 kcal/mol
- C=NS.NC(N)(F)F: barrier 60.8 ± 0.6 kcal/mol, ΔE = 13.6 ± 0.6 kcal/mol
- NC(F)(F)NNCS: barrier 86.5 ± 0.6 kcal/mol, ΔE = 11.2 ± 0.6 kcal/mol

* * *

# COC/N=C(/C)COC
- C=NC(C)COC.C=O: barrier 48.1 ± 0.7 kcal/mol, ΔE = 12.7 ± 0.6 kcal/mol
- C=C(COC)NCOC: barrier 67.9 ± 0.6 kcal/mol, ΔE = 0.7 ± 0.6 kcal/mol
- C/N=C(\C)COC.C=O: barrier 72.3 ± 0.6 kcal/mol, ΔE = 10.3 ± 0.6 kcal/mol
- C=C(C)/N=C/OC.CO: barrier 72.6 ± 0.6 kcal/mol, ΔE = -0.2 ± 0.6 kcal/mol